Computed reactions, easiest found (electronic energies, gas phase; reactants and products apart; from a machine-learned potential, ±0.5 kcal/mol)

Reactions of C#N.CS(=O)(=O)CC=O
  CS(=O)(=O)/C=C/OC=N   barrier 37.2 kcal/mol, ΔE -2.2 kcal/mol
  CS(=O)(=CC=O)OC=N   barrier 48.1 kcal/mol, ΔE 26.5 kcal/mol
  C=S(=O)(CC=O)OC=N   barrier 57.7 kcal/mol, ΔE 40.3 kcal/mol

---

Reactions of C=COC.CC(=O)C(C)C
  COC(C)OC(C)=C(C)C   barrier 35.3 kcal/mol, ΔE -7.8 kcal/mol
  C=C(OC(C)OC)C(C)C   barrier 37.3 kcal/mol, ΔE -8.3 kcal/mol
  CC(C)C(C)(C)OCC=O   barrier 85.1 kcal/mol, ΔE -15.9 kcal/mol
  C.CO/C=C\C(=O)C(C)C   barrier 89.0 kcal/mol, ΔE -1.3 kcal/mol